Reactions found by calculation (gas phase, no zero-point energy; relative to the pair in contact; products in contact; from a machine-learned potential, ±1 kcal/mol)

CC(=O)OC(=O)[CH2:1]C(C)C.[O-][N+]([O-])=[CH2:2]>>CC(=O)O/C([O-])=[CH:1]\C(C)C.O=[N+]([O-])[CH3:2]
broken C1–H3; formed H3–C2
barrier 20.1 kcal/mol; ΔE = 5.2 kcal/mol

CC(=O)OC(=O)[CH2:1][CH:2](C)[CH3:3].[O-][N+]([O-])=[CH2:4]>>CC(=O)O/C([O-])=[CH:1]/[CH:2](C)[CH2:4][N+](=O)[O-].[CH4:3]
broken C1–H5, C2–C3; formed C2–C4, C3–H5
barrier 95.9 kcal/mol; ΔE = -2.6 kcal/mol